Loss of hydrogen chloride, calculated reaction energy (electronic energies, gas phase; products apart; closed-shell steps only; machine-learned potential, ±3 kJ/mol)

(reaction energy; kJ/mol)
- O=C(F)C(Cl)=C=CCS → Cl.O=C(F)C#C/C=C/S: 58
- CC(S)(Cl)C1(/N=C/Cl)CC1 → C=C(S)C1(/N=C/Cl)CC1.Cl: 61
- S=C1CC(Cl)CCC=N1 → Cl.S=C1CC=CCC=N1: 83
- N#CC(N)(Cl)C1=CCO1 → Cl.N#CC(=N)C1=CCO1: 37
- C[C@](F)(S)CO[C@](C)(O)Cl → C=C(O)OCC(C)(F)S.Cl: 92
- C=C1OC(S)(Cl)CN1O → C=C1OC(S)=CN1O.Cl: 68
- CCS/C(C)=C(/OC)C(O)Cl → CCS/C(C)=C(\C=O)OC.Cl: 42
- C/C(=C/S)C(C)(N)Cl → CC(=N)/C(C)=C\S.Cl: 41
- N=C1CCC1(Cl)CF → Cl.N=C1CC=C1CF: 87
- CCOC1=CCNC(Cl)=C1 → CCOC1=CCN=C=C1.Cl: 244
- O=C1OCC[C@@H](O)[C@@]1(Cl)NCl → Cl.N=C(Cl)C1CCOC(=O)O1: -56
- C#CN(OC(C)(Cl)NC)SC → C#CN(O/C(C)=N/C)SC.Cl: 56